Computed reactions, easiest found (electronic energies, gas phase; products apart)

Reactant: CSNC(=S)NCN
Product: CS/N=C(/S)NCN
Barrier: 38 ± 1 kcal/mol
Reaction energy: 19 ± 1 kcal/mol

Reactant: CSNC(=S)NCN
Product: C=N.CSNC(=N)S
Barrier: 44 ± 1 kcal/mol
Reaction energy: 38 ± 1 kcal/mol

Reactant: CSNC(=S)NCN
Product: CSN/C(S)=N\CN
Barrier: 45 ± 1 kcal/mol
Reaction energy: 21 ± 1 kcal/mol

Reactant: CSNC(=S)NCN
Product: C=S.N=C(S)NCN
Barrier: 52 ± 1 kcal/mol
Reaction energy: 32 ± 1 kcal/mol

Reactant: CSNC(=S)NCN
Product: CS[NH2+]/C([S-])=N/CN
Barrier: 54 ± 1 kcal/mol
Reaction energy: 37 ± 1 kcal/mol


Reactant: CC1=C[SiH]2C(C)=CON2S1
Product: CC1=C[SiH](/C(C)=C\[O-])N=[S+]1
Barrier: 12 ± 2 kcal/mol
Reaction energy: 0 ± 1 kcal/mol


Reactant: CN1SC1(C)C
Product: C/N=[S+]\[C-](C)C
Barrier: 48 ± 1 kcal/mol
Reaction energy: 15 ± 1 kcal/mol

Reactant: CN1SC1(C)C
Product: C=C(C)N(C)S
Barrier: 50 ± 1 kcal/mol
Reaction energy: 0 ± 1 kcal/mol


Reactant: CP(C)NC(N)=S
Product: CP(C)/N=C(\N)S
Barrier: 36 ± 1 kcal/mol
Reaction energy: 14 ± 1 kcal/mol

Reactant: CP(C)NC(N)=S
Product: CP(C)SC(=N)N
Barrier: 37 ± 1 kcal/mol
Reaction energy: 8 ± 1 kcal/mol

Reactant: CP(C)NC(N)=S
Product: CP(C)NC(=N)S
Barrier: 40 ± 1 kcal/mol
Reaction energy: 16 ± 1 kcal/mol

Reactant: CP(C)NC(N)=S
Product: CP(C)/N=C(/[NH3+])[S-]
Barrier: 50 ± 1 kcal/mol
Reaction energy: 30 ± 1 kcal/mol

Reactant: CP(C)NC(N)=S
Product: CP(C)[NH2+]C(=N)[S-]
Barrier: 53 ± 1 kcal/mol
Reaction energy: 34 ± 1 kcal/mol

Reactant: CP(C)NC(N)=S
Product: C.C/P=[NH+]/C(=N)[S-]
Barrier: 72 ± 1 kcal/mol
Reaction energy: 69 ± 1 kcal/mol